Easiest reactions found, calculated (electronic energies, gas phase; relative to separate molecules; products apart, ions in contact; closed-shell steps only)

{"reactant": "C=C(C)C1CS1.c1ccncc1", "reactions_kj_mol": [{"product": "C[C@]1([C@@H]2CS2)C[C@@H]2C=C[C@H]1N=C2", "barrier": 132, "reaction_energy": -15, "error": 4, "type": "[4+2] cycloaddition"}, {"product": "C[C@]1([C@H]2CS2)C[C@H]2C=C[C@@H]1C=N2", "barrier": 147, "reaction_energy": -18, "error": 4, "type": "[4+2] cycloaddition"}, {"product": "C=C(C[C@H]1C=CN=CC1)[C@@H]1CS1", "barrier": 217, "reaction_energy": 41, "error": 4, "type": "addition"}, {"product": "C=C(C)[C@]1([C@H]2C=CCN=C2)CS1", "barrier": 288, "reaction_energy": 36, "error": 4, "type": "addition"}]}

{"reactant": "CC(=O)O.N#CCC1CS1", "reactions_kj_mol": [{"product": "CC(=O)OC(=N)CC1CS1", "barrier": 89, "reaction_energy": -9, "error": 3, "type": "addition"}, {"product": "CC(O)(O)N=C=CC1CS1", "barrier": 202, "reaction_energy": 118, "error": 3, "type": "addition"}, {"product": "CC(=O)OCC(S)CC#N", "barrier": 228, "reaction_energy": -55, "error": 3}]}

{"reactant": "C=P.c1ccc(C2CS2)cc1", "reactions_kj_mol": [{"product": "C1=C[C@H]2PC[C@@H]1C=C2[C@@H]1CS1", "barrier": 80, "reaction_energy": -38, "error": 3, "type": "[4+2] cycloaddition"}, {"product": "C1=C[C@H]2PC[C@@H]1C=C2[C@H]1CS1", "barrier": 80, "reaction_energy": -38, "error": 3, "type": "[4+2] cycloaddition"}, {"product": "C1=C[C@H]2CP[C@@H]1C=C2[C@H]1CS1", "barrier": 82, "reaction_energy": -39, "error": 3, "type": "[4+2] cycloaddition"}, {"product": "C1=C[C@H]2CP[C@@H]1C=C2[C@@H]1CS1", "barrier": 88, "reaction_energy": -33, "error": 3, "type": "[4+2] cycloaddition"}, {"product": "C1=C[C@@]2([C@H]3CS3)C=C[C@@H]1CP2", "barrier": 92, "reaction_energy": -25, "error": 3, "type": "[4+2] cycloaddition"}, {"product": "CPC1C=CC=C/C1=C1\\CS1", "barrier": 135, "reaction_energy": 19, "error": 3, "type": "addition"}, {"product": "PCC1C=CC=C/C1=C1\\CS1", "barrier": 152, "reaction_energy": 43, "error": 4, "type": "addition"}]}

{"reactant": "OC1=NCCNC1(CCl)CBr", "reactions_kj_mol": [{"product": "O=C1NCCNC1(CCl)CBr", "barrier": 159, "reaction_energy": -45, "error": 3, "type": "[1,3] hydrogen shift"}, {"product": "CCl.OC1=C(CBr)NCC=N1", "barrier": 304, "reaction_energy": 112, "error": 9, "type": "loss of chloromethane"}, {"product": "OC1=N[CH-]C[NH2+]C1(CCl)CBr", "barrier": 309, "reaction_energy": 254, "error": 3, "type": "hydrogen shift"}, {"product": "CBr.OC1=C(CCl)NCC=N1", "barrier": 311, "reaction_energy": 114, "error": 3, "type": "loss of bromomethane"}, {"product": "O.[C-]#[N+]CC/N=C(/CCl)CBr", "barrier": 376, "reaction_energy": 168, "error": 3, "type": "loss of water"}, {"product": "O=C=NCCNC(CCl)CBr", "barrier": 377, "reaction_energy": -1, "error": 3}, {"product": "CCl.OC1=NCCN=C1CBr", "barrier": 451, "reaction_energy": 69, "error": 3, "type": "loss of chloromethane"}, {"product": "C=NC(CCl)(CBr)/C(O)=N\\C", "barrier": 464, "reaction_energy": 103, "error": 3}]}

{"reactant": "FC1=C2[C@H]1[C@@H]2F.O/C=N/C=C\\S", "reactions_kj_mol": [{"product": "O/C=N/[C@@H]1[C@H](S)[C@]12C(F)=C[C@@H]2F", "barrier": -1, "reaction_energy": -277, "error": 4}, {"product": "O/C=N/[C@@H]1[C@H](S)[C@@]12C(F)=C[C@@H]2F", "barrier": 8, "reaction_energy": -272, "error": 4}]}

{"reactant": "C=CC=C.CS(=O)(=O)C1CS1", "reactions_kj_mol": [{"product": "C=CCCOS(=C)(=O)C1CS1", "barrier": 281, "reaction_energy": 143, "error": 4, "type": "addition"}, {"product": "C=C[C@H](C)[C@@]1(S(C)(=O)=O)CS1", "barrier": 315, "reaction_energy": -100, "error": 3, "type": "addition"}]}

{"reactant": "CC1(C)OC(O)CCN1N", "reactions_kj_mol": [{"product": "CC(C)(O)N(N)CCC=O", "barrier": 196, "reaction_energy": 30, "error": 3}, {"product": "CC1(C)OC=CCN1N.O", "barrier": 276, "reaction_energy": 57, "error": 3, "type": "loss of water"}, {"product": "C=C(C)OC(O)CCNN", "barrier": 316, "reaction_energy": 84, "error": 3}, {"product": "CCN(N)C(C)(C)OC=O", "barrier": 358, "reaction_energy": -12, "error": 3}, {"product": "CC(C)N(N)CCC(=O)O", "barrier": 375, "reaction_energy": -49, "error": 9}]}

{"reactant": "C=CCC1CS1.CCO", "reactions_kj_mol": [{"product": "CCO[C@H](C)C[C@H]1CS1", "barrier": 226, "reaction_energy": -85, "error": 3, "type": "addition"}, {"product": "CCOCCCC1CS1", "barrier": 233, "reaction_energy": -73, "error": 3, "type": "addition"}]}

{"reactant": "NCCCCCNS", "reactions_kj_mol": [{"product": "NCCCCC[NH2+][S-]", "barrier": 179, "reaction_energy": 31, "error": 2, "type": "[1,2] hydrogen shift"}, {"product": "C=CCCCNS.N", "barrier": 306, "reaction_energy": 59, "error": 2, "type": "loss of ammonia"}, {"product": "C=N.CCCCNS", "barrier": 447, "reaction_energy": 92, "error": 2}]}

{"reactant": "N#CCC1CS1.NO", "reactions_kj_mol": [{"product": "N=C(CC1CS1)ON", "barrier": 211, "reaction_energy": -49, "error": 2, "type": "addition"}, {"product": "N=C(CC1CS1)NO", "barrier": 218, "reaction_energy": -56, "error": 2, "type": "addition"}]}

{"reactant": "C#CC/[O+]=C(/C)O", "reactions_kj_mol": [{"product": "C=C1C[O+]=C(C)O1", "barrier": 108, "reaction_energy": -120, "error": 1}, {"product": "C=C=CO.CC#[O+]", "barrier": 161, "reaction_energy": 81, "error": 1}, {"product": "C/C(O)=[O+]/C1=CC1", "barrier": 210, "reaction_energy": 111, "error": 1}, {"product": "CC#[O+].OC1=CC1", "barrier": 265, "reaction_energy": 169, "error": 1}]}

{"reactant": "C=C/C=C(\\N)CNC", "reactions_kj_mol": [{"product": "C/C=C\\C(=N)CNC", "barrier": 132, "reaction_energy": 6, "error": 2, "type": "[1,5] hydrogen shift"}]}